Calculated reactions and barriers (electronic energies, gas phase; ±0.6 kcal/mol)

C1=C(C([OH:1])=[S:2])OCO1 → C1=C(C(=[O:1])[SH:2])OCO1 ([1,3] hydrogen shift): broken O1–H3; formed S2–H3; ΔE = -1.0 kcal/mol   barrier 29.6 kcal/mol

OC(C1=[CH:2]OCO1)=[S:1] → OC1=C2OCO[CH:2]2[S:1]1 (ring closure (ring of 4)): formed S1–C2; ΔE = 32.5 kcal/mol   barrier 40.1 kcal/mol

OC(C1=C[O:2][CH2:3]O1)=[S:1] → OC1=C(C=[O:2])O[CH2:3][S:1]1 ([1,5] shift of a group): broken O2–C3; formed S1–C3; ΔE = -3.4 kcal/mol   barrier 49.0 kcal/mol

S=[C:2](C1=[CH:3]OCO1)[OH:1] → S=[C:2]=C1OCO[CH:3]1[OH:1] ([1,3] shift of a group): broken O1–C2; formed O1–C3; ΔE = 19.8 kcal/mol   barrier 69.5 kcal/mol